Isomers, calculated energies in kJ/mol (gas phase, electronic energies; best shapes found; from a machine-learned potential)

C=NC1=C(S)CCC1(N)Br < C#C[C@@]1(S)NCN[C@@]1(C)Br < C#C[C@@](S)(N=C)[C@@](C)(N)Br < C#C[C@@]([S-])([NH+]=C)[C@@](C)(N)Br
0, 138 ± 3, 163 ± 3, 240 ± 3

CC(=C=CBr)C(C)Br < CC(C)C(Br)=C=CBr < C#CC(Br)(Br)C(C)C < CC(C)C1=C(Br)C1Br
0, 16 ± 2, 39 ± 2, 67 ± 2

CC1=C(S)OCC1=S < C[C@@]12S[C@@H]1OCC2=S < C[C@@]12S[C@@H]1OC=C2S < CC1OCC(=S)C1=S < C=C1C(=S)COC1S < CC1=CSOCC1=S < CC1=C([S-])COC=[S+]1 < CC1(C=S)OCC1=S < CC1(S)C=[O+]C=C1[S-]
0, 46 ± 2, 51 ± 2, 65 ± 2, 69 ± 2, 71 ± 2, 140 ± 2, 149 ± 2, 172 ± 9

CC(=O)/C=C(/[O-])C[Si](C)(C)C < C=C(/C=C(\C)[O-])O[Si](C)(C)C < C/C(C=O)=C(/[O-])C[Si](C)(C)C < C=C([O-])C(C(C)=O)[Si](C)(C)C < C/C([O-])=C\C(O)=C\[Si](C)(C)C
0, 25 ± 3, 27 ± 3, 77 ± 3, 91 ± 3

C=C(C)C(=O)CCN < C[C@@]12C[C@]1(CCN)O2 < CC1=[O+][C-](CCN)C1
0, 231 ± 2, 292 ± 2

C/N=C(\C)C[SiH2]/C=C\O < C=C(C)N(C)/C([SiH3])=C\O < CC(C)=[N+](C)[CH-][SiH2]C=O < C=C(C)N(C)[C@@H]1[SiH2][C@@H]1O
0, 83 ± 3, 151 ± 3, 160 ± 3